Easiest reactions found, calculated (gas phase, electronic energies; products apart; machine-learned potential, ±2 kJ/mol)

Reactions of O=C(C[SiH3])SCS
1. C=S.OC(=S)C[SiH3]; Ea = 136 kJ/mol; ΔE = 124 kJ/mol
2. C=C=O.[SiH3]SCS; Ea = 194 kJ/mol; ΔE = 93 kJ/mol  (loss of ketene)
3. OC1(C[SiH3])SCS1; Ea = 206 kJ/mol; ΔE = 53 kJ/mol
4. C=S.O=C(S)C[SiH3]; Ea = 214 kJ/mol; ΔE = 120 kJ/mol
5. [SiH3]CC(=S)OCS; Ea = 238 kJ/mol; ΔE = 50 kJ/mol  ([1,3] shift of a group)
6. O/C(=C\[SiH3])SCS; Ea = 274 kJ/mol; ΔE = 79 kJ/mol  ([1,3] hydrogen shift)